Isomers, calculated energies in kcal/mol (gas phase, electronic energies; best shapes found; ±2 kcal/mol)

isomer,energy
O=C=C1C2=C1SN=C2,0
[O-]C#CC1=C=CN=[S+]1,6
O=C=C=C=C=CN=S,7